Isomers by computed energy, kcal/mol (gas phase, no zero-point energy; best shapes found; machine-learned potential)

isomer,energy
CNC(C)/C(C)=C(/CS)N=O,0.0
C=C([C@@H](CS)N=O)[C@@H](C)NC,8.8 ± 0.8
C=C(/C(C)=[NH+]/C)C(CS)[N-]O,36.3 ± 2.1

isomer,energy
CP(F)C(F)F,0.0
FC(F)(F)CP,9.5 ± 0.4
CPC(F)(F)F,13.6 ± 0.4
C[PH](F)=C(F)F,38.8 ± 0.4

isomer,energy
CCC(/C=C/N)CBr,0.0
CCC(CBr)CC=N,0.1 ± 0.6
CC[C@@H](CBr)[C@H]1CN1,15.8 ± 0.6
CCC(/[C-]=C/[NH3+])CBr,68.6 ± 0.6

isomer,energy
C=CC1=C(C=O)CCCN1,0.0
C=C=C1NCCC/C1=C/O,29.3 ± 0.7
CC1=C2NCCCC12C=O,42.0 ± 0.7

isomer,energy
C[Si]1(C)CNC(F)O1,0.0
C[Si@@H]1CN[C@@H](F)OC1,46.7 ± 0.6
C[SiH](CO)C/N=C\F,57.3 ± 0.6
C[SiH](CF)COC=N,58.4 ± 0.6

isomer,energy
CPS(C)(=O)=O,0.0
CP=S(C)(=O)O,27.6 ± 0.4
COS(C)(=O)=P,38.6 ± 0.4
C=S(=O)(O)PC,44.0 ± 0.5